Loss of ethane, calculated (gas phase, electronic energies; products apart; closed-shell steps only)

(barrier, reaction energy; eV)
CCC(C)(S)/C(C)=N/OC>>CC.CO/N=C(\C)C(C)=S  3.33 ± 0.03  0.67 ± 0.03
CCB(N)OC(=O)S>>CC.NB1OC(=O)S1  2.37 ± 0.02  0.24 ± 0.02
CC/C(=N\CS)NC(C)NO>>CC.CC(N=C=NCS)NO  4.25 ± 0.03  1.07 ± 0.03
CC/C(C)=C(/Cl)C(C)C>>CC.CC1=C(Cl)C1(C)C  4.94 ± 0.09  2.31 ± 0.03